Calculated relative energies of isomers, kJ/mol (electronic energies, gas phase; best shapes found; ±3 kJ/mol)

| isomer | energy |
|---|---|
| CC(C)=C1CC[C@@H]2O[C@H]12 | 0 |
| C=CCOC=C=C(C)C | 128 |
| CC(C)=C=COC1CC1 | 153 |

| isomer | energy |
|---|---|
| CCC1=CCNCC1(O)F | 0 |
| CC/C(=C/CNC)C(=O)F | 18 |
| CC[C@@]12CCNC[C@]1(F)O2 | 48 |
| C=C[C@@H](CC)[C@](O)(F)C=N | 51 |